Substituent effects on [R]C(=N)CC(C)(C)C, computed (gas phase, no zero-point energy; products apart; closed-shell steps only; lowest routes found; from a machine-learned potential)

R = dimethylphosphino: CP(C)C(=N)CC(C)(C)C → CC(C)(C)C.CP(C)C#N

R,barrier / eV,reaction energy / eV
dimethylphosphino,4.22 ± 0.03,+0.03 ± 0.03
H,4.43 ± 0.02,+0.32 ± 0.02
4-fluorophenyl,4.45 ± 0.04,+0.27 ± 0.04
carboxymethyl,4.47 ± 0.04,+0.43 ± 0.03
fluoromethyl,4.50 ± 0.03,+0.50 ± 0.03
ethynyl,4.73 ± 0.09,+0.36 ± 0.03
propynyl,4.75 ± 0.09,+0.28 ± 0.03